Computed activation energies (electronic energies, gas phase; closed-shell steps only; from a machine-learned potential)

reactant: C=CC(CC)C(C)(C)S
product: C/C=C\CC.C=C(C)S
barrier: 63 ± 1 kcal/mol

reactant: C=CC(CC)C(C)(C)S
product: C=CC(CC)=C(C)C.S
barrier: 67 ± 1 kcal/mol

reactant: C=CC(CC)C(C)(C)S
product: C=CCCC.CC(C)=S
barrier: 74 ± 1 kcal/mol

reactant: C=CC(CC)C(C)(C)S
product: CC[C@@H]1[C@H](C)C[C@]1(C)S
barrier: 100 ± 1 kcal/mol

reactant: C=CC(CC)C(C)(C)S
product: CC[C@@H]1CCC[C@]1(C)S
barrier: 107 ± 1 kcal/mol


reactant: CC/C(=C/N)C(C)CSC
product: C.CC/C(C=N)=C\CSC
barrier: 69 ± 1 kcal/mol

reactant: CC/C(=C/N)C(C)CSC
product: C.CC/C(C=N)=C/CSC
barrier: 75 ± 1 kcal/mol

reactant: CC/C(=C/N)C(C)CSC
product: CC/C(C=N)=C(\C)CSC.[H][H]
barrier: 77 ± 1 kcal/mol


reactant: COCO[S+](C)C1=CC(=O)C=CC1=O
product: C=O.C=[S+]C1=CC(=O)C=CC1=O.CO
barrier: 45 ± 1 kcal/mol


reactant: CCOC(CC)(CC)SCO
product: C=O.CCOC(S)(CC)CC
barrier: 52 ± 1 kcal/mol

reactant: CCOC(CC)(CC)SCO
product: CCC(=O)CC.CCSCO
barrier: 78 ± 1 kcal/mol

reactant: CCOC(CC)(CC)SCO
product: CCOC(C)(CC)CSCO
barrier: 89 ± 1 kcal/mol


reactant: C#CC(C=C)CC
product: C=C.C=C=CC=C
barrier: 57 ± 1 kcal/mol

reactant: C#CC(C=C)CC
product: CCC1=CCC=C1
barrier: 67 ± 1 kcal/mol

reactant: C#CC(C=C)CC
product: C#C.C=C=CCC
barrier: 71 ± 1 kcal/mol

reactant: C#CC(C=C)CC
product: C=CC1(CC)C=C1
barrier: 72 ± 1 kcal/mol

reactant: C#CC(C=C)CC
product: C#C/C(=C\C)CC
barrier: 84 ± 1 kcal/mol


reactant: CC1CN1C(=O)C=O
product: C=CC/N=C(\O)C=O
barrier: 36 ± 1 kcal/mol

reactant: CC1CN1C(=O)C=O
product: CC1COC(C=O)=N1
barrier: 45 ± 1 kcal/mol

reactant: CC1CN1C(=O)C=O
product: C=CCNC(=O)C=O
barrier: 58 ± 1 kcal/mol

reactant: CC1CN1C(=O)C=O
product: CC1CN1[C]O.[C-]#[O+]
barrier: 62 ± 1 kcal/mol

reactant: CC1CN1C(=O)C=O
product: CC/C=N/C(=O)C=O
barrier: 66 ± 2 kcal/mol